Lowest calculated barriers found (gas phase, no zero-point energy; products apart, ions in contact; closed-shell steps only)

product, reaction energy, barrier (kcal/mol)

N=C=C(N)OO
[NH+]#CC(N)=O.[OH-]	-9 ± 2	4 ± 1  (dissociation)

C=C(C[SiH2]C)C(O)=S
C=C(C[SiH2]C)C(=O)S	0 ± 1	29 ± 1  ([1,3] hydrogen shift)
C=C1C[Si@@H](C)S[C@H]1O	-23 ± 1	46 ± 1

CCOC(=S)C(C)(F)CF
C=C.CC(F)(CF)C(=O)S	15 ± 1	47 ± 1  (loss of ethylene)
CCOC(=S)/C(C)=C/F.F	9 ± 1	64 ± 1  (loss of hydrogen fluoride)
C=C.CC(F)(CF)C(O)=S	19 ± 1	65 ± 1  (loss of ethylene)
CC(F)(C=S)CF.CC=O	22 ± 1	68 ± 1  (loss of acetaldehyde)
C=C(F)C(=S)OCC.CF	27 ± 1	83 ± 2  (loss of fluoromethane)
CCOC(=S)CC(C)(F)F	-12 ± 1	93 ± 1

C[C@@H]1C(=C=S)[C@H]1O
CC(C#CS)C=O	-10 ± 1	23 ± 1
CC(C=O)C=C=S	-23 ± 1	36 ± 2
C/C=C1\C(=S)C1O	8 ± 1	40 ± 2  ([1,3] shift of a group)
CC([C]O)C=C=S	28 ± 1	53 ± 1
C=CC(O)C=C=S	-11 ± 1	64 ± 1

C/N=C1/N(C)CN(C)N1C
C=NCN(C)/C(=N\C)NC	-6 ± 1	61 ± 1
C=NCN(C)/C(=N/C)NC	-5 ± 1	67 ± 1
C=NN(C)CN(C)/C=N/C	9 ± 1	93 ± 2

C/C=C(\O)N(C)COC
C/C=C(\[O-])[NH+](C)COC	16 ± 1	36 ± 1  ([1,3] hydrogen shift)
CCC(=O)N(C)COC	-23 ± 1	46 ± 1  ([1,3] hydrogen shift)
C=CC(=O)N(C)COC.[H][H]	14 ± 1	56 ± 1  (loss of hydrogen)
C/N=C(\O)C(C)C.C=O	-3 ± 1	76 ± 1  (loss of formaldehyde)
C/[C-]=C(\O)[NH+](C)COC	69 ± 1	77 ± 1  ([1,3] hydrogen shift)
C/C=C\O.C=NC.C=O	35 ± 1	90 ± 1

CCC1=N[C@@H](N)[C@@H](N)[C@H]1Cl
CC/C(=C\Cl)NC(N)C=N	24 ± 1	65 ± 1
CCC(=N)[C@H](Cl)[C@H](N)C=N	16 ± 1	65 ± 1
CC[C@H](/N=C/N)[C@H](Cl)C=N	12 ± 1	74 ± 1
CC/C(CCl)=N/C(N)C=N	22 ± 1	104 ± 1

N#CC(=O)C1=C=COC(=S)C1
C#CC(=C)C(=O)C#N.O=C=S	-32 ± 1	28 ± 1  (retro-[4+2] cycloaddition)
N#CC(=[OH+])C1=C=COC([S-])=C1	16 ± 2	44 ± 2  ([1,4] hydrogen shift)
N#CC(=O)C1=C=COC(S)=C1	0 ± 1	52 ± 1  ([1,3] hydrogen shift)

C[C@@H]1CC(ON)=NC[C@H]1N
CC1=CCN=C(ON)C1.N	12 ± 1	79 ± 1  (loss of ammonia)
C[C@@H]1C=C=NC[C@H]1N.NO	68 ± 1	86 ± 1
C=NC(C/C(C)=C/N)ON	30 ± 1	98 ± 1
C/N=C(\CC(C)C=N)ON	18 ± 1	103 ± 1
CCC/C(=N\CC=N)ON	19 ± 1	103 ± 1
CC(C)C(N)C/N=C1/NO1	35 ± 1	107 ± 1

C/N=C1/NNC(C)(N)C1=O
C=NC1=C(O)C(C)(N)NN1	11 ± 1	41 ± 1  ([1,5] hydrogen shift)
CNC1=NNC(C)(N)C1=O	-12 ± 1	50 ± 1  ([1,3] hydrogen shift)
CNC(=C=O)NNC(C)=N	24 ± 1	69 ± 1
C/N=C1/NN2[C@@]1(O)[C@]2(C)N	35 ± 1	84 ± 1

CCC#C/C=C/Cl
CC=C=C=CCCl	9 ± 1	73 ± 1  ([1,5] hydrogen shift)
ClCC=C=C1CC1	19 ± 1	81 ± 1

CCC/N=C/SCO
C=O.CCCNC=S	12 ± 1	18 ± 1  (loss of formaldehyde)
CCCN(C=S)CO	-9 ± 1	56 ± 1  ([1,3] shift of a group)
C=O.CCC/N=C/S	24 ± 1	61 ± 1  (loss of formaldehyde)
C=S.CCC/N=C/O	20 ± 1	66 ± 1